Isomers, calculated energies in kcal/mol (gas phase, electronic energies; best shapes found; from a machine-learned potential, ±0.6 kcal/mol)

| isomer | energy |
|---|---|
| CC1C/C(=C\CC=S)SN1C | 0.0 |
| C=NC(C)CC(=S)CCC=S | 0.9 |
| C=C(S)C(CC=S)C/N=C/C | 2.6 |
| C=NC(C)C/C(S)=C\CC=S | 3.6 |
| C=N[C@H](C)/C=C(/S)[C@@H]1C[C@@H]1S | 14.2 |

| isomer | energy |
|---|---|
| C=CCC(=O)C(F)=C=O | 0.0 |
| C=CCC1=C(F)C(=O)O1 | 6.9 |
| O=C=C(F)C1C=CCO1 | 9.1 |

| isomer | energy |
|---|---|
| C=C(F)C(=O)CNC | 0.0 |
| C=C1NCC1(F)OC | 15.9 |
| C=C(F)C1(OC)CN1 | 23.5 |
| CO[C@]12N[C@H]1[C@]2(C)F | 47.6 |

| isomer | energy |
|---|---|
| CCC1=CCCC(Cl)C1 | 0.0 |
| C=C/C=C(/CC)CCCl | 21.0 |
| C/C=C\C(=C/CCl)CC | 22.6 |
| C/C=C\C(=C\CCl)CC | 23.6 |
| C=C(/C=C\CCCl)CC | 24.4 |
| CCC1(CCCl)C=CC1 | 33.5 |